Lowest calculated barriers found (gas phase, electronic energies; relative to separate molecules; from a machine-learned potential, ±0.8 kcal/mol)

{
  "reactant": "C1N[C@@H]2C[C@H]1N2.O=NC1=CC1",
  "reactions_kcal_mol": [
    {
      "product": "O/N=C1/C[C@@H]1N1[C@H]2CN[C@@H]1C2",
      "barrier": 4.9,
      "reaction_energy": -55.3,
      "type": "addition"
    }
  ]
}